Easiest reactions found, calculated (electronic energies, gas phase; products apart; closed-shell steps only; ±0.8 kcal/mol)

C=CC(N/C=C/CO)OC(C)=O
  CC(=O)OC/C=C/N/C=C/CO   Ea = 30 kcal/mol; ΔE -2 kcal/mol  ([3,3] sigmatropic shift)
  CC(=O)O/C=C/CC(C=N)CO   Ea = 41 kcal/mol; ΔE -3 kcal/mol  ([3,3] sigmatropic shift)
  C=CC(/N=C/CCO)OC(C)=O   Ea = 68 kcal/mol; ΔE -2 kcal/mol  ([1,3] hydrogen shift)
  CC(=O)O[C@@H]1N=C[C@H](CO)[C@@H]1C   Ea = 75 kcal/mol; ΔE -21 kcal/mol
  C=C/C(=[NH+]\[CH-]CCO)OC(C)=O   Ea = 83 kcal/mol; ΔE 29 kcal/mol  ([1,4] hydrogen shift)

---

C=CC(=O)C(C)(Br)SCC
  C=C(Br)SCC.CC=C=O   Ea = 71 kcal/mol; ΔE 28 kcal/mol
  C=C[C@@]1(O)CCS[C@@]1(C)Br   Ea = 79 kcal/mol; ΔE -9 kcal/mol
  C[C@@H]1S[C@@](C)(Br)C(=O)[C@H]1C   Ea = 88 kcal/mol; ΔE -26 kcal/mol